Lowest calculated barriers found (gas phase, electronic energies; reactants and products apart; closed-shell steps only)

reactant: C=C1CN(N)CN1
product: C=C(C)NCN=N
barrier: 2.24 ± 0.02 eV
reaction energy: 0.14 ± 0.02 eV

reactant: C=C1CN(N)CN1
product: C=C1C[NH+](N)C[N-]1
barrier: 2.71 ± 0.02 eV
reaction energy: 1.63 ± 0.02 eV

reactant: C=C1CN(N)CN1
product: C=[NH+]C(=C)C[N-]N
barrier: 2.81 ± 0.09 eV
reaction energy: 2.30 ± 0.09 eV

reactant: C=C1CN(N)CN1
product: C=C1C=NCN1.N
barrier: 2.93 ± 0.02 eV
reaction energy: -0.78 ± 0.02 eV


reactant: O/C(P)=C\C([SiH3])NCCl
product: NCCl.O=C(P)/C=C\[SiH3]
barrier: 1.02 ± 0.03 eV
reaction energy: 0.36 ± 0.03 eV

reactant: O/C(P)=C\C([SiH3])NCCl
product: PC1=CC(NCCl)[SiH2]O1.[H][H]
barrier: 2.15 ± 0.03 eV
reaction energy: -0.43 ± 0.03 eV

reactant: O/C(P)=C\C([SiH3])NCCl
product: N=CCl.OC(P)/C=C/[SiH3]
barrier: 2.46 ± 0.03 eV
reaction energy: 0.72 ± 0.03 eV

reactant: O/C(P)=C\C([SiH3])NCCl
product: NCCl.OC(=P)/C=C\[SiH3]
barrier: 2.69 ± 0.03 eV
reaction energy: 0.34 ± 0.03 eV


reactant: BrC/C=C/CBr.C=C/C=C/[SiH3]
product: [SiH3][C@@H]1C=CC[C@@H](CBr)[C@@H]1CBr
barrier: 0.90 ± 0.03 eV
reaction energy: -1.74 ± 0.03 eV


reactant: C=CC(C)(C#CC)CCC
product: C=CC.C=CC(C)=C=CC
barrier: 2.54 ± 0.02 eV
reaction energy: 0.86 ± 0.02 eV

reactant: C=CC(C)(C#CC)CCC
product: C#C.CC=C=C(C)CCC
barrier: 3.12 ± 0.02 eV
reaction energy: 1.65 ± 0.02 eV

reactant: C=CC(C)(C#CC)CCC
product: CC#C[C@@]1(C)CCC[C@H]1C
barrier: 4.05 ± 0.02 eV
reaction energy: -0.84 ± 0.02 eV

reactant: C=CC(C)(C#CC)CCC
product: CC#C[C@@]1(C)CC[C@@H](C)C1
barrier: 4.33 ± 0.02 eV
reaction energy: -0.80 ± 0.02 eV